[1,5] hydrogen shift, calculated (gas phase, no zero-point energy; closed-shell steps only; machine-learned potential, ±0.6 kcal/mol)

(barrier, reaction energy; kcal/mol)
NSC1=CCC=C=C1>>NSC1=CC#CCC1  48.9  +10.6
C/C=C(/C#CCO)NC>>CCC(=C=C=CO)NC  58.7  +3.2
OCC[CH+]/C=C\Cl>>[OH+]=CC/C=C/CCl  65.3  -9.7
C=C(O)/C=C1\CNSC1>>C/C(O)=C\C1=CSNC1  78.5  -2.7
N/C=N/C#CF>>N=CN=C=CF  78.7  -9.7
C=C1NCN=C1C#N>>C=c1[nH]cnc1=C=N  103.9  +15.8